Calculated relative energies of isomers, kcal/mol (gas phase, no zero-point energy; best shapes found; from a machine-learned potential)

O=C1NC(=O)C2C1S(=O)CC21CC=CO1  0.0
CS(=O)C1C(=O)NC(=O)C1c1ccco1  0.2 ± 1.1
C[S+]1OC2(CC=CO2)C2C(=O)NC([O-])=C21  28.7 ± 1.1
C[S+](O)C1C([O-])=NC(=O)C1c1ccco1  38.2 ± 1.1

CC/C=C1\C(=O)NC(=O)C1[SiH3]  0.0
O=C1NC(=O)[C@@H](C2CC2)[C@@H]1[SiH3]  10.3 ± 0.8
O=C1N=C(O)[C@@H](C2CC2)[C@@H]1[SiH3]  26.2 ± 0.8
O=C1N=C(O)[C@@H]([SiH3])[C@@H]1C1CC1  26.8 ± 0.8
O=C=NC(=O)C(C[SiH3])C1CC1  30.3 ± 0.8
NC(=O)C(C([SiH3])=C=O)C1CC1  35.9 ± 0.8

CCC(C=S)C(C)=O  0.0
CC(=O)CC/C=C/S  0.4 ± 0.6
C=C(O)CC/C=C/S  11.8 ± 0.6
C[C@@]1(O)CC[C@H]1C=S  13.5 ± 0.6
C=CC(C)(O)/C=C\S  16.5 ± 0.6
CC(=[OH+])CC/C=C/[S-]  54.0 ± 2.1

N[C@H]1O[C@@H]2CC[C@H]1[C@H]2Br  0.0
Br[C@@H]1[C@@H]2CC[C@H]1OCN2  3.2 ± 0.6
Br[C@@H]1C[C@@H]2C[C@H]1OCN2  5.1 ± 0.6
NCO[C@@H]1CC=C[C@H]1Br  14.7 ± 0.6

C=C/C=C(\C)OC  0.0
C=C/C=C(/C)OC  2.9 ± 0.3
COC1(C)C=CC1  15.0 ± 0.3

C#CC[C@@H]1C(=O)NC(=O)[C@H]1C#CC  0.0
C#CCCC(C#CC)C(=O)N=C=O  18.4 ± 0.9
C#CCC(C=C=CC)C(=O)N=C=O  18.9 ± 0.9

C/C=C/C1(CO)CS1  0.0
CCC1=C(CO)CS1  2.2 ± 0.6
CC#CC(CO)CS  15.8 ± 0.6
C/C=C\C1(CS)CO1  16.5 ± 0.6
CC=C=C(CO)CS  16.9 ± 0.6

COC1=CCC[C@@]1(N)[C@@H](C)Cl  0.0
CO[C@@]12CCC[C@]1([C@@H](C)Cl)N2  13.6 ± 0.8
CC/C=C(OC)\C(N)=C(/C)Cl  13.9 ± 0.8
CC/C=C(/OC)C(=N)C(C)Cl  14.8 ± 0.8

COC1C(=O)NC2=C1CC=CO2  0.0
C#CC[C@@H]1C(=O)NC(=O)[C@H]1OC  1.6 ± 0.8
C#CC[C@@H]1C(=O)N=C(O)[C@H]1OC  18.6 ± 0.8
C#CCCC(OC)C(=O)N=C=O  19.6 ± 0.8
C=C=COC1=CC(OC)C(=O)N1  39.5 ± 0.8

C#C[C@@H]1C(=O)NC(=O)[C@@H]1C=O  0.0
C=C=CC(C=O)C(=O)N=C=O  13.7 ± 0.8
C#C[C@@H]1C(=O)N=C(O)[C@@H]1C=O  15.2 ± 0.8
C#C[C@@H]1C(O)=NC(=O)[C@@H]1C=O  15.5 ± 0.8
O=C/C=C1/NC(=O)C=C=CO1  39.7 ± 0.8